Isomers by computed energy, eV (gas phase, no zero-point energy; best shapes found; ±0.02 eV)

| isomer | energy |
|---|---|
| CC([SiH3])(CC=O)C(=O)CO | 0.00 |
| C[C@@]1([SiH3])C[C@H]2OC[C@]1(O)O2 | 0.06 |
| C[C@@]1([SiH3])C=CO[C@@]1(O)CO | 0.18 |
| CC([SiH3])(/C=C\O)C(=O)CO | 0.25 |

| isomer | energy |
|---|---|
| CC1(CCl)C=CBO1 | 0.00 |
| CC(/C=C\BO)=C/Cl | 0.54 |
| ClC[C@@]12C[C@@H]1CBO2 | 0.63 |
| C[C@@]12OBC[C@@H]1[C@H]2Cl | 0.64 |
| C=C(/C=C\BO)CCl | 0.70 |
| CC1C=[BH-][O+]=C1CCl | 2.02 |